Calculated reaction energies (electronic energies, gas phase; products apart; closed-shell steps only; ±4 kJ/mol)

# CCCNC(=O)COc1ccccc1
1. CCCN=C=O.COc1ccccc1; reaction energy 85 kJ/mol
2. CCC/N=C(\O)COc1ccccc1; reaction energy 79 kJ/mol